Computed reactant, transition state and product (gas phase, electronic energies; machine-learned potential, ±0.6 kcal/mol)

C[BH2-]/[NH+]=C/CS(C)(=O)=O → CBN=CCS(C)(=O)=O.[H][H] (loss of hydrogen)

Start (Å)
C 0.019 0.112 0.555
C -1.186 -0.552 -0.019
N 1.001 -0.525 1.056
S -1.194 -0.299 -1.796
C -2.716 -1.036 -2.293
O -0.117 -1.067 -2.339
O -1.275 1.112 -2.020
H 0.078 1.193 0.544
H -1.189 -1.625 0.168
H -2.093 -0.093 0.373
H 0.928 -1.537 1.037
H -2.705 -2.094 -2.045
H -3.543 -0.516 -1.819
H -2.758 -0.904 -3.373
C 2.317 1.655 1.681
B 2.323 0.052 1.729
H 2.296 2.061 0.665
H 1.492 2.113 2.236
H 3.235 2.027 2.140
H 2.284 -0.432 2.844
H 3.208 -0.478 1.088

Saddle point (Å), 43.7 kcal/mol above the start
C -0.198 0.150 0.773
C -1.335 -0.569 0.106
N 0.833 -0.449 1.173
S -1.570 0.121 -1.526
C -2.953 -0.779 -2.151
O -0.424 -0.210 -2.316
O -1.960 1.490 -1.357
H -0.306 1.229 0.893
H -1.113 -1.629 0.009
H -2.268 -0.409 0.648
H 1.773 -1.278 1.342
H -2.699 -1.834 -2.205
H -3.817 -0.601 -1.519
H -3.127 -0.383 -3.150
C 3.002 1.091 0.941
B 2.176 0.064 1.823
H 3.086 0.780 -0.100
H 2.512 2.067 0.950
H 4.010 1.236 1.332
H 2.046 0.229 3.003
H 2.739 -1.150 1.737

Product (Å), 3.5 kcal/mol from the start
C -0.681 0.993 0.853
C -1.604 -0.014 0.217
N 0.479 0.706 1.205
S -1.949 0.492 -1.461
C -3.063 -0.756 -2.027
O -0.738 0.389 -2.217
O -2.658 1.735 -1.397
H -1.079 2.000 0.982
H -1.136 -0.996 0.191
H -2.561 -0.046 0.736
H 4.608 -2.821 1.784
H -2.556 -1.717 -2.017
H -3.949 -0.760 -1.400
H -3.323 -0.478 -3.046
C 2.955 0.571 0.569
B 1.759 0.396 1.574
H 2.646 0.959 -0.400
H 3.702 1.245 0.992
H 3.459 -0.384 0.415
H 1.904 -0.008 2.689
H 4.190 -2.341 2.165

Changing bonds at start, saddle and product (Å; atoms numbered as listed): N3–H11 1.01, 1.27, 5.46; B16–H21 1.21, 1.34, 3.71; H11–H21 2.51, 1.05, 0.74